Computed activation energies (gas phase, electronic energies; relative to separate molecules; ±3 kJ/mol)

reactant: NO.Nc1ccc(C=O)cc1
product: NOC(O)c1ccc(N)cc1
barrier: 152 kJ/mol

reactant: NO.Nc1ccc(C=O)cc1
product: NC1=C[C@H](NO)[C@@H](C=O)C=C1
barrier: 237 kJ/mol

reactant: NO.Nc1ccc(C=O)cc1
product: NC1=CC=C(C=O)C(NO)C1
barrier: 260 kJ/mol

reactant: NO.Nc1ccc(C=O)cc1
product: NOC=O.Nc1ccccc1
barrier: 273 kJ/mol